Easiest reactions found, calculated (gas phase, electronic energies; relative to separate molecules; closed-shell steps only; from a machine-learned potential)

**CC1=CCC([SiH3])=C1**
  CC1=CC([SiH3])C=C1   activation energy 1.28 ± 0.02 eV; ΔE -0.04 ± 0.02 eV
  CC1=CC([SiH3])=CC1   activation energy 1.33 ± 0.02 eV; ΔE 0.05 ± 0.02 eV
  CC1=CC(=[SiH2])CC1   activation energy 2.86 ± 0.02 eV; ΔE 0.91 ± 0.02 eV
**C=C1N(C)CCCC1(C)C**
  C=CCC(C)(C)/C(C)=N/C   activation energy 3.17 ± 0.03 eV; ΔE 0.58 ± 0.03 eV
**O=c1[nH]c(F)co1**
  Oc1nc(F)co1   activation energy 2.38 ± 0.02 eV; ΔE 0.22 ± 0.02 eV
  O=CC1(F)NC1=O   activation energy 2.86 ± 0.02 eV; ΔE 1.66 ± 0.02 eV
  O=C=NC(F)C=O   activation energy 3.13 ± 0.02 eV; ΔE 0.17 ± 0.02 eV
  O=C/N=C(/F)C=O   activation energy 3.33 ± 0.02 eV; ΔE 0.77 ± 0.02 eV
**N=C=C1NCO1.O=NC(=O)N1NO1**
  N=C=C1OCN1C(O)(N=O)N1NO1   activation energy 1.11 ± 0.10 eV; ΔE -0.94 ± 0.10 eV